Calculated reactions, lowest barriers found (gas phase, no zero-point energy; relative to separate molecules; products apart, ions in contact; closed-shell steps only; from a machine-learned potential)

C=COC.O=CCc1ccccc1
  CO[C@H]1C[C@@]2(CC=O)C=C[C@@H]1C=C2   ΔE = 5.1 ± 0.5 kcal/mol, barrier 39.6 ± 0.6 kcal/mol
  CO[C@H]1C[C@H]2C=C[C@@H]1C(CC=O)=C2   ΔE = 3.1 ± 0.5 kcal/mol, barrier 39.8 ± 0.5 kcal/mol
  CO[C@H]1C[C@@H]2C=C[C@@]1(CC=O)C=C2   ΔE = 4.8 ± 0.6 kcal/mol, barrier 43.3 ± 0.6 kcal/mol
  CO[C@H]1C[C@@H]2C=C(CC=O)C=C[C@@H]21   ΔE = 13.0 ± 0.6 kcal/mol, barrier 61.2 ± 2.1 kcal/mol


C=CCc1ccco1.CS
  C=CCC1(SC)C=CCO1   ΔE = -4.0 ± 0.7 kcal/mol, barrier 35.9 ± 0.7 kcal/mol
  C=CC[C@H]1C=C[C@H](SC)O1   ΔE = -3.6 ± 0.7 kcal/mol, barrier 39.0 ± 0.7 kcal/mol
  CSC(C)Cc1ccco1   ΔE = -26.0 ± 0.7 kcal/mol, barrier 43.9 ± 0.7 kcal/mol
  CSCCCc1ccco1   ΔE = -23.6 ± 0.7 kcal/mol, barrier 48.2 ± 0.7 kcal/mol


Br.CS(=O)C=O
  C[S+](O)C=O.[Br-]   ΔE = -6.1 ± 0.4 kcal/mol, barrier -3.0 ± 0.4 kcal/mol
  CS(=O)C(O)Br   ΔE = -17.1 ± 0.5 kcal/mol, barrier 24.1 ± 0.4 kcal/mol


C=[N+](C)[O-].COc1ccco1
  CO[C@]12OC=C[C@H]1CN(C)O2   ΔE = -27.6 ± 0.8 kcal/mol, barrier 17.3 ± 0.8 kcal/mol
  COC1=CC(C=O)CN(C)O1   ΔE = -18.7 ± 0.8 kcal/mol, barrier 67.2 ± 0.8 kcal/mol


BO.O=Cc1ccc(Cl)cc1
  OBOCc1ccc(Cl)cc1   ΔE = -49.2 ± 0.8 kcal/mol, barrier 13.5 ± 0.8 kcal/mol
  OBO/C=C1/C=CC(Cl)=CC1   ΔE = -24.7 ± 0.8 kcal/mol, barrier 19.8 ± 0.8 kcal/mol
  BOC(O)c1ccc(Cl)cc1   ΔE = -6.4 ± 0.8 kcal/mol, barrier 38.3 ± 0.8 kcal/mol
  O=CC1=CC(BO)C(Cl)=CC1   ΔE = -3.3 ± 0.8 kcal/mol, barrier 43.6 ± 0.8 kcal/mol
  O=C[C@@]1(BO)C=C[C@@H](Cl)C=C1   ΔE = 2.2 ± 0.8 kcal/mol, barrier 47.0 ± 0.8 kcal/mol
  O=CC1=CCC(Cl)=CC1BO   ΔE = -3.2 ± 0.8 kcal/mol, barrier 48.1 ± 0.8 kcal/mol
  BOC1CC(C=O)=CC=C1Cl   ΔE = 16.6 ± 0.8 kcal/mol, barrier 66.9 ± 0.8 kcal/mol


CC(C)C=O.CN(C)C
  COC(C(C)C)N(C)C   ΔE = -5.0 ± 0.6 kcal/mol, barrier 62.3 ± 0.7 kcal/mol
  CCC.CN(C)CC=O   ΔE = 1.5 ± 0.6 kcal/mol, barrier 83.9 ± 0.6 kcal/mol


C/C=C(\C=C=NO)CSN
  C=C/C(=C\C=N/O)CSN   ΔE = -16.2 ± 0.7 kcal/mol, barrier 30.2 ± 0.7 kcal/mol
  C/C=C(\C=C\N=O)CSN   ΔE = -3.5 ± 0.7 kcal/mol, barrier 59.0 ± 0.7 kcal/mol
  NSCC1=C/C(=N/O)CC1   ΔE = -36.1 ± 0.7 kcal/mol, barrier 69.5 ± 0.7 kcal/mol


C=CO.Clc1ccc(-c2ccco2)cc1
  O[C@H]1C[C@@]2(c3ccco3)C=C[C@]1(Cl)C=C2   ΔE = 4.2 ± 1.1 kcal/mol, barrier 38.4 ± 1.1 kcal/mol
  O[C@H]1C[C@H]2C=C(Cl)C=CC2=C2OC=C[C@H]21   ΔE = 5.5 ± 1.1 kcal/mol, barrier 39.2 ± 1.1 kcal/mol